Calculated reactions and barriers (gas phase, electronic energies; products apart; closed-shell steps only)

reactant: CO/[C:3](=N/[CH2:4]C)C(C)[C:2](Cl)=[CH2:1]
product: CO[C@:3]1(/N=[CH:4]\C)[C@H](C)[C@@:2]1(Cl)[CH3:1]
bonds: broken C4–H5; formed C1–H5, C2–C3
barrier: 49.4 ± 0.8 kcal/mol
reaction energy: +17.7 ± 0.8 kcal/mol

reactant: C=[C:1](Cl)[CH:2](C)/C(=N\[CH2:3]C)OC
product: C=[CH:1]Cl.COC(/N=[CH:3]\C)=[CH:2]\C
bonds: broken C1–C2, C3–H4; formed C1–H4
barrier: 64.9 ± 2.1 kcal/mol
reaction energy: +35.0 ± 0.8 kcal/mol

reactant: C[C:3](O)([CH:2]=C=[CH2:1])[OH:4]
product: C([CH3:1])#[CH:2].C[C:3](O)=[O:4]
bonds: broken C2–C3, O4–H5; formed C1–H5
barrier: 38.6 ± 0.3 kcal/mol
reaction energy: -3.7 ± 0.3 kcal/mol

reactant: C=C=C[C:1](C)([OH:2])[OH:3]
product: C=C=C[C:1](C)=[O:2].[OH2:3]
bonds: broken C1–O3, O2–H4; formed O3–H4
barrier: 44.2 ± 0.3 kcal/mol
reaction energy: +3.6 ± 0.3 kcal/mol

reactant: C[C:2](O)(C=C=[CH2:1])[OH:3]
product: C/[C:2](O)=C/C#[CH:1].[OH2:3]
bonds: broken C1–H4, C2–O3; formed O3–H4
barrier: 65.4 ± 0.3 kcal/mol
reaction energy: +10.1 ± 0.3 kcal/mol

reactant: C=C=C[C:1](O)([CH3:2])[OH:3]
product: C=C=C[C:1](O)=[CH2:2].[OH2:3]
bonds: broken C1–O3, C2–H4; formed O3–H4
barrier: 65.8 ± 0.3 kcal/mol
reaction energy: +14.9 ± 0.3 kcal/mol

reactant: C=C=[CH:1][C:2](C)(O)[OH:3]
product: C=C=[CH2:1].C[C:2](O)=[O:3]
bonds: broken C1–C2, O3–H4; formed C1–H4
barrier: 68.6 ± 0.3 kcal/mol
reaction energy: -2.3 ± 0.3 kcal/mol

reactant: C=C=C[C:1](O)([CH3:2])[OH:3]
product: C=C=C[C:1](O)=[O:3].[CH4:2]
bonds: broken C1–C2, O3–H4; formed C2–H4
barrier: 80.2 ± 0.3 kcal/mol
reaction energy: -5.2 ± 0.3 kcal/mol

reactant: C=C1CS[NH:1][O:2][C:3]1=O
product: C=C1CS[NH+:1]([O-:2])[C:3]1=O
bonds: broken O2–C3; formed N1–C3
barrier: 31.6 ± 0.6 kcal/mol
reaction energy: +23.4 ± 0.6 kcal/mol

reactant: O=C1C(=[CH2:1])[CH2:2][S:3][NH:4][O:5]1
product: [O-]C(C([CH2:1][NH+:4]=[S:3])=[CH2:2])=[O:5]
bonds: broken C2–S3, N4–O5; formed C1–N4
barrier: 41.2 ± 0.6 kcal/mol
reaction energy: +9.9 ± 0.6 kcal/mol

reactant: O=C1O[NH:4][S:3][CH2:2]C1=[CH2:1]
product: O=C(O[N:4]=[S:3])C([CH3:1])=[CH2:2]
bonds: broken C2–S3, N4–H5; formed C1–H5
barrier: 45.1 ± 0.6 kcal/mol
reaction energy: +11.4 ± 0.6 kcal/mol

reactant: C1SNOC(=[O:2])C1=[CH2:1]
product: C1SNOC2=C1[CH2:1][O:2]2
bonds: formed C1–O2
barrier: 61.0 ± 0.6 kcal/mol
reaction energy: +38.8 ± 0.6 kcal/mol

reactant: C=C1CS[NH:1]O[C:2]1=[O:3]
product: C=C1CS[N:1]2O[C:2]12[OH:3]
bonds: broken N1–H4; formed N1–C2, O3–H4
barrier: 65.0 ± 0.6 kcal/mol
reaction energy: +9.6 ± 0.6 kcal/mol

reactant: C[C:1](C)=C(C#N)[PH2:2]
product: C[CH:1](C)C(C#N)=[PH:2]
bonds: broken P2–H3; formed C1–H3
barrier: 64.2 ± 0.5 kcal/mol
reaction energy: +2.5 ± 0.5 kcal/mol

reactant: CC(=C(P)C#[N:2])[CH3:1]
product: CC(C(P)=C=[NH:2])=[CH2:1]
bonds: broken C1–H3; formed N2–H3
barrier: 65.9 ± 0.5 kcal/mol
reaction energy: +24.4 ± 0.5 kcal/mol

reactant: CC(C)=[C:1](C#[N:3])[PH2:2]
product: CC(C)=[C:1]=C=[N:3][PH2:2]
bonds: broken C1–P2; formed P2–N3
barrier: 78.7 ± 2.1 kcal/mol
reaction energy: +37.2 ± 0.5 kcal/mol

reactant: CC(C)=C([PH2:1])[C:2]#[N:3]
product: CC(C)=C1[PH:1][C:2]1=[NH:3]
bonds: broken P1–H4; formed P1–C2, N3–H4
barrier: 81.8 ± 0.5 kcal/mol
reaction energy: +32.0 ± 0.5 kcal/mol

reactant: CC(=C(P)[C:2]#[N:3])[CH3:1]
product: CC1=C(P)[C:2](=[NH:3])[CH2:1]1
bonds: broken C1–H4; formed C1–C2, N3–H4
barrier: 103.1 ± 0.6 kcal/mol
reaction energy: +23.1 ± 0.5 kcal/mol

reactant: C[CH2:1][O:2][CH:3](C)/N=[N:4]/C
product: C/[CH:3]=N/[NH:4]C.C[CH:1]=[O:2]
bonds: broken C1–H5, O2–C3; formed N4–H5
barrier: 46.1 ± 0.6 kcal/mol
reaction energy: +8.0 ± 0.6 kcal/mol

reactant: CCOC(C)/[N:1]=N/[CH3:2]
product: CCOC(C)[NH:1]N=[CH2:2]
bonds: broken C2–H3; formed N1–H3
barrier: 64.9 ± 0.6 kcal/mol
reaction energy: +0.5 ± 0.6 kcal/mol

reactant: CCO[CH:1](C)/N=[N:2]/C
product: CCO/[C:1](C)=N/[NH:2]C
bonds: broken C1–H3; formed N2–H3
barrier: 66.9 ± 0.6 kcal/mol
reaction energy: -6.7 ± 0.6 kcal/mol

reactant: CC[O:1][CH:2](C)/N=N/[CH3:3]
product: C/[CH:2]=N/N=[CH2:3].CC[OH:1]
bonds: broken O1–C2, C3–H4; formed O1–H4
barrier: 81.4 ± 0.6 kcal/mol
reaction energy: +12.2 ± 0.6 kcal/mol

reactant: C=[C:1]1OC2C[N:3]3[BH-:2]1[NH+:4]23
product: C=[C:1]1OC2C[N:3]1[BH:2][NH:4]2
bonds: broken C1–B2, N3–N4; formed C1–N3
barrier: 29.9 ± 2.1 kcal/mol
reaction energy: -52.9 ± 0.6 kcal/mol

reactant: C=C1OC2C[N:1]3[BH-]1[NH+:2]23
product: C=C1OC2C[NH+:1]3[BH-]1[N:2]23
bonds: broken N2–H3; formed N1–H3
barrier: 31.9 ± 0.6 kcal/mol
reaction energy: -4.7 ± 0.6 kcal/mol

reactant: C=C1O[CH:4]2[CH2:3][N:2]3[BH-:1]1[NH+:5]32
product: C=C1O[CH:4]([N:2]=[CH2:3])[NH:5][BH:1]1
bonds: broken B1–N2, N2–N5, C3–C4; formed N2–C4
barrier: 51.1 ± 2.1 kcal/mol
reaction energy: -47.0 ± 0.6 kcal/mol

reactant: C=C1O[CH:3]2[CH2:2][N:1]3[BH-]1[NH+:4]32
product: C=C1O[CH:3]=[NH+:4][BH-]1[N:1]=[CH2:2]
bonds: broken N1–N4, C2–C3
barrier: 61.5 ± 2.1 kcal/mol
reaction energy: -41.1 ± 0.6 kcal/mol